Isomers, calculated energies in kJ/mol (gas phase, no zero-point energy; best shapes found; ±3 kJ/mol)

C[C@@]1(CN)[C@@H](Cl)CC[C@]1(N)F < C[C@@H](CN)[C@@H](Cl)CCC(=N)F < CC[C@H](Cl)[C@@](C)(CN)C(=N)F
0, 55, 56